[1,3] shift of a group: 15 computed examples (gas phase, no zero-point energy; closed-shell steps only)

reaction energy in kcal/mol
ON1CCC(S)=C1Cl | OC1(S)CCN=C1Cl | -39.6 ± 0.6
COC(Cl)/C=C(\C)F | CO/C=C\C(C)(F)Cl | +1.3 ± 0.6
C=CO/C(Cl)=C\C | C=CC(C)C(=O)Cl | -26.4 ± 0.5
C/N=C(\C)OC(NC)C(C)C | CNC(C(C)C)N(C)C(C)=O | -13.7 ± 0.8
C=CC(P)C[SiH3] | [SiH3]C/C=C\CP | -2.5 ± 0.4
FC1=C(S)SNC1F | FC1=CNSC1(F)S | +5.4 ± 0.6
C=C(C)SC1(C)CN1 | CC(=S)CC1(C)CN1 | -4.3 ± 0.6
CCC(CC#N)(OC)OC | C=C=NC(CC)(OC)OC | +24.5 ± 0.7
CS(=O)C[Si](C)(C)Cl | [CH2-][S+](C)O[Si](C)(C)Cl | +1.8 ± 0.6
CC/C(CCl)=C(/C)F | C=C(CC)C(C)(F)Cl | -0.5 ± 0.6
C=C(NC#N)N(O)C#CO | C=C(N=C=C(O)O)NC#N | -53.2 ± 0.7
C=C(N)SC | CCC(N)=S | -17.9 ± 0.3
O=C=C1N=C=C(OC=O)C1O | N#C[C@]1(OC=O)C(=C=O)[C@@H]1O | -48.1 ± 2.2
N/C(CS)=C(/Cl)ON1NS1 | NC(CS)(C(=O)Cl)N1NS1 | -47.1 ± 0.7
C=NC1(N)CC1(C)C | CC1(C)CCN=C1N | -39.0 ± 0.6